Computed reactant, transition state and product (gas phase, electronic energies; from a machine-learned potential, ±3 kJ/mol)

CCC(O)CC(C)(C)P → CC/C=C/C(C)(C)P.O (loss of water)

Reactant (Å):
C 2.06 2.60 -1.37
C 0.74 1.83 -1.36
C 0.71 0.72 -0.33
O 1.78 -0.20 -0.51
C -0.66 0.03 -0.32
C -0.95 -1.00 0.78
C -2.45 -1.33 0.71
C -0.16 -2.30 0.59
P -0.65 -0.22 2.45
H 2.05 3.38 -2.12
H 2.23 3.06 -0.40
H 2.89 1.93 -1.57
H -0.09 2.51 -1.17
H 0.56 1.39 -2.35
H 0.90 1.16 0.66
H 1.64 -0.65 -1.35
H -0.81 -0.45 -1.29
H -1.41 0.82 -0.25
H -2.70 -1.72 -0.28
H -2.72 -2.08 1.45
H -3.06 -0.44 0.89
H 0.91 -2.13 0.68
H -0.37 -2.72 -0.40
H -0.46 -3.04 1.33
H 0.74 -0.45 2.54
H -0.98 -1.36 3.22

Transition state (Å), 285 kJ/mol above it:
C 2.17 2.39 -1.32
C 0.74 1.96 -1.06
C 0.58 0.67 -0.33
O 1.36 -0.64 -1.52
C -0.66 -0.02 -0.31
C -1.06 -0.93 0.84
C -2.50 -1.40 0.60
C -0.14 -2.14 0.96
P -1.09 0.10 2.40
H 2.21 3.34 -1.84
H 2.71 2.50 -0.38
H 2.70 1.65 -1.92
H 0.24 2.71 -0.44
H 0.16 1.91 -1.99
H 1.32 0.46 0.44
H 1.60 -0.33 -2.40
H 0.10 -0.69 -1.25
H -1.47 0.52 -0.79
H -2.55 -1.96 -0.34
H -2.83 -2.06 1.40
H -3.19 -0.56 0.54
H 0.91 -1.84 1.07
H -0.21 -2.75 0.06
H -0.41 -2.75 1.82
H 0.31 0.16 2.61
H -1.26 -0.95 3.34

Product (Å), at 30 kJ/mol:
C 1.99 1.81 -2.01
C 0.91 2.12 -0.97
C 0.63 0.97 -0.06
O 0.52 -1.68 -2.16
C -0.59 0.48 0.17
C -0.95 -0.63 1.12
C -1.94 -1.59 0.44
C 0.26 -1.41 1.63
P -1.90 0.21 2.51
H 2.21 2.68 -2.62
H 2.92 1.50 -1.52
H 1.68 0.99 -2.66
H 1.25 2.97 -0.37
H -0.01 2.43 -1.47
H 1.49 0.54 0.44
H -0.04 -1.53 -2.92
H 0.39 -0.91 -1.60
H -1.43 0.94 -0.34
H -1.45 -2.10 -0.39
H -2.28 -2.35 1.15
H -2.81 -1.06 0.06
H 0.94 -0.77 2.18
H 0.80 -1.87 0.80
H -0.07 -2.21 2.30
H -0.78 0.75 3.17
H -1.98 -0.92 3.36

Changing bonds at start, saddle and product (Å; atoms numbered as listed): C3–O4 1.43, 1.93, 3.39; C5–H17 1.10, 1.38, 2.46; O4–H17 2.71, 1.28, 0.96


C/C=C/[C@@H](C)N(O)[C@@H](C)P → C/C=C/C(C)NO.C=CP

Reactant (Å):
C -2.98 0.79 1.47
C -1.53 0.45 1.48
C -0.98 -0.56 0.80
C 0.49 -0.88 0.80
C 0.73 -2.31 1.26
N 1.17 -0.67 -0.48
O 0.59 -1.49 -1.49
C 1.24 0.71 -0.95
C 2.28 0.81 -2.05
P -0.41 1.39 -1.61
H -3.55 0.07 0.89
H -3.39 0.83 2.48
H -3.13 1.78 1.02
H -0.88 1.08 2.07
H -1.63 -1.21 0.21
H 0.99 -0.19 1.49
H 0.33 -2.45 2.26
H 0.25 -3.01 0.59
H 1.80 -2.52 1.26
H -0.26 -1.08 -1.72
H 1.55 1.30 -0.09
H 1.96 0.29 -2.95
H 2.47 1.85 -2.31
H 3.21 0.35 -1.71
H -0.75 2.27 -0.56
H 0.15 2.38 -2.43

Transition state (Å), 289 kJ/mol above it:
C -2.78 0.79 1.80
C -1.33 0.48 1.61
C -0.86 -0.56 0.93
C 0.60 -0.84 0.73
C 0.99 -2.26 1.10
N 0.99 -0.58 -0.68
O 0.32 -1.49 -1.54
C 0.99 0.90 -1.18
C 2.26 0.88 -1.97
P -0.59 1.28 -2.08
H -3.40 0.03 1.32
H -3.03 0.83 2.86
H -3.03 1.76 1.38
H -0.62 1.17 2.06
H -1.55 -1.26 0.47
H 1.19 -0.12 1.30
H 0.78 -2.42 2.16
H 0.41 -2.97 0.52
H 2.05 -2.43 0.92
H -0.27 -0.94 -2.08
H 1.08 1.48 -0.27
H 2.11 0.66 -3.03
H 2.85 1.78 -1.85
H 2.09 -0.53 -1.02
H -1.36 1.89 -1.07
H -0.15 2.47 -2.68

Product (Å), at 63 kJ/mol:
C -2.66 0.94 1.69
C -1.29 0.35 1.74
C -0.89 -0.71 1.03
C 0.48 -1.30 1.09
C 0.44 -2.74 1.59
N 1.14 -1.15 -0.21
O 0.50 -2.02 -1.15
C 1.48 1.81 -1.98
C 2.06 2.71 -2.77
P -0.12 1.03 -2.29
H -3.29 0.41 0.98
H -3.14 0.90 2.67
H -2.62 1.99 1.40
H -0.58 0.82 2.42
H -1.59 -1.19 0.35
H 1.09 -0.69 1.77
H -0.01 -2.79 2.58
H -0.13 -3.36 0.90
H 1.46 -3.15 1.65
H 0.18 -1.40 -1.81
H 2.01 1.42 -1.12
H 1.57 3.11 -3.65
H 3.06 3.08 -2.57
H 2.07 -1.56 -0.13
H -0.85 1.56 -1.21
H -0.61 1.95 -3.25

Changing bonds at start, saddle and product (Å; atoms numbered as listed): N6–C8 1.46, 1.56, 3.47; C9–H24 1.09, 1.71, 5.02; N6–H24 2.59, 1.16, 1.02